Computed reactant, transition state and product (gas phase, no zero-point energy; machine-learned potential, ±0.7 kcal/mol)

CCC1=CCCC1SC → C=S.CCC1=CCCC1

Reactant (Å):
C -0.943 2.431 1.400
C 0.038 1.275 1.516
C -0.259 0.123 0.612
C -1.235 0.016 -0.296
C -1.201 -1.291 -1.038
C -0.178 -2.122 -0.243
C 0.611 -1.109 0.610
S 2.305 -0.766 0.031
C 1.979 -0.202 -1.647
H -0.662 3.245 2.064
H -1.951 2.112 1.663
H -0.969 2.822 0.383
H 0.055 0.906 2.547
H 1.056 1.616 1.314
H -1.971 0.782 -0.498
H -2.179 -1.775 -1.070
H -0.893 -1.140 -2.076
H 0.475 -2.722 -0.874
H -0.705 -2.801 0.427
H 0.786 -1.479 1.622
H 2.933 0.133 -2.049
H 1.597 -1.008 -2.269
H 1.278 0.631 -1.647

Transition state (Å), 45.0 kcal/mol above it:
C -0.958 2.273 1.530
C 0.175 1.256 1.445
C -0.162 0.055 0.621
C -0.647 0.113 -0.716
C -1.041 -1.299 -1.140
C -0.314 -2.206 -0.117
C 0.332 -1.222 0.830
S 2.404 -0.813 -0.194
C 1.890 -0.068 -1.607
H -0.673 3.113 2.162
H -1.858 1.823 1.949
H -1.207 2.669 0.547
H 0.467 0.930 2.444
H 1.060 1.728 1.007
H -1.233 0.956 -1.067
H -2.122 -1.422 -1.083
H -0.741 -1.515 -2.164
H 0.419 -2.856 -0.587
H -1.018 -2.839 0.425
H 0.763 -1.537 1.772
H 2.208 0.954 -1.791
H 1.725 -0.671 -2.494
H 0.498 0.255 -1.290

Product (Å), at 26.2 kcal/mol:
C -0.988 2.201 1.676
C 0.182 1.258 1.400
C -0.212 0.063 0.594
C -0.710 0.180 -0.824
C -1.253 -1.225 -1.133
C -0.528 -2.160 -0.147
C -0.113 -1.222 0.954
S 2.955 -0.746 -0.218
C 2.783 -0.204 -1.723
H -0.664 3.064 2.257
H -1.770 1.689 2.235
H -1.425 2.570 0.750
H 0.625 0.929 2.340
H 0.962 1.802 0.859
H -1.464 0.958 -0.952
H -2.323 -1.246 -0.924
H -1.114 -1.515 -2.173
H 0.356 -2.619 -0.601
H -1.167 -2.972 0.201
H 0.273 -1.557 1.907
H 2.874 0.851 -1.965
H 2.562 -0.870 -2.551
H 0.129 0.446 -1.480

Bond lengths, start to saddle to product (Å; atoms in order): C7-S8 1.82, 2.35, 3.32; C9-H23 1.09, 1.46, 2.74; C4-H23 2.92, 1.29, 1.10


CC1C2[O+]([BH-]3C4C(=C=O)C34)C12Br → C[C@@H]1[C@H]2C(=O)C3=C[C@@H]3BO[C@@]12Br

Reactant (Å):
C 2.430 -0.674 1.229
C 1.227 -0.567 0.332
C -0.114 -0.604 1.018
O -0.912 -1.086 -0.124
C 0.318 -1.760 0.311
Br 0.427 -3.593 0.508
H 2.749 0.316 1.548
H 2.213 -1.272 2.114
H 3.253 -1.144 0.695
H 1.313 0.024 -0.569
H -0.577 -0.341 1.951
O -1.143 2.860 1.715
C -1.228 2.294 0.686
C -1.338 1.783 -0.496
C -2.120 0.896 -1.383
B -1.127 -0.287 -1.513
C -0.593 1.170 -1.618
H -2.906 1.289 -2.009
H -1.097 -1.112 -2.368
H -0.204 1.775 -2.424

Transition state (Å), 11.5 kcal/mol above it:
C 2.397 -0.612 1.202
C 1.123 -0.405 0.411
C -0.113 -0.421 1.205
O -1.017 -1.218 -0.300
C 0.138 -1.558 0.387
Br 0.489 -3.379 0.717
H 2.779 0.348 1.541
H 2.239 -1.251 2.068
H 3.139 -1.083 0.560
H 1.179 0.235 -0.462
H -0.682 -0.039 2.036
O -1.022 2.525 1.765
C -1.129 2.030 0.704
C -1.246 1.572 -0.502
C -2.058 0.819 -1.483
B -1.127 -0.433 -1.593
C -0.534 1.039 -1.667
H -2.831 1.301 -2.059
H -1.090 -1.176 -2.525
H -0.065 1.674 -2.404

Product (Å), at -92.6 kcal/mol:
C 2.490 -0.411 1.171
C 1.195 -0.193 0.441
C -0.125 -0.046 1.218
O -0.466 -1.505 -0.930
C 0.138 -1.220 0.286
Br 0.369 -2.895 1.198
H 2.911 0.547 1.473
H 2.341 -1.018 2.061
H 3.210 -0.917 0.529
H 1.253 0.458 -0.423
H -0.072 -0.302 2.267
O -1.511 1.745 1.880
C -1.044 1.096 0.968
C -1.359 1.338 -0.438
C -2.269 1.410 -1.359
B -0.831 -0.699 -1.965
C -0.923 0.847 -1.808
H -3.305 1.519 -1.621
H -1.135 -1.298 -2.948
H -0.296 1.510 -2.399

Changing bonds at start, saddle and product (Å; atoms numbered as listed): C3-O4 1.47, 1.93, 2.62; C15-B16 1.55, 1.56, 2.62; C3-C13 3.12, 2.70, 1.49